Computed activation energies (gas phase, electronic energies; closed-shell steps only; machine-learned potential)

reaction, barrier (kcal/mol)
C#C[C@]1(C=O)N[C@@H]1[C@H](C)O>>C#CC(=C/[O-])/[NH+]=C/C(C)O,34.1 ± 0.7
CCCNC(N)=O>>CCCNC(=N)O,46.8 ± 0.5
CCCNC(N)=O>>CCC[NH2+]C(=N)[O-],49.1 ± 0.5
CCCNC(N)=O>>CCCN=C=O.N,50.2 ± 0.5
CCCNC(N)=O>>C=CC.N=C(N)O,64.2 ± 0.5
CCCNC(N)=O>>CCCOC(=N)N,75.9 ± 0.5
CCCNC(N)=O>>NCCCC(N)=O,89.8 ± 0.5
CCCNC(N)=O>>N.O=C1CCCN1,94.2 ± 0.5
C=CC(C)(O)COC>>C=CC(=C)COC.O,70.7 ± 0.3
C=CC(C)(O)COC>>C=C/C(C)=C/OC.O,75.1 ± 0.3
C=CC(C)(O)COC>>C=C=C(C)COC.O,79.9 ± 0.3
C=CC(C)(O)COC>>C=C.COCC(C)=O,89.8 ± 0.3
C=CC(C)(O)COC>>C.C=CC(=O)COC,90.2 ± 0.3
C=CC(C)(O)COC>>C[C@H]1COC[C@]1(C)O,92.5 ± 0.4
C=CC(C)(O)COC>>C=CC(C)=O.COC,94.9 ± 0.3